Lowest calculated barriers found (electronic energies, gas phase; products apart; from a machine-learned potential, ±3 kJ/mol)

Reactions of OCN(S)C#CC1OCO1
1. C=O.O=CC#CN(S)CO; barrier 148 kJ/mol   ΔE -15 kJ/mol  (retro-[2+2] cycloaddition)
2. C=O.SN=C=CC1OCO1; barrier 157 kJ/mol   ΔE 7 kJ/mol  (loss of formaldehyde)
3. OC[N+]([S-])=C=CC1OCO1; barrier 185 kJ/mol   ΔE -4 kJ/mol  ([1,4] hydrogen shift)
4. O=COC=C=CN(S)CO; barrier 233 kJ/mol   ΔE -160 kJ/mol
5. C=O.SNC#CC1OCO1; barrier 240 kJ/mol   ΔE 84 kJ/mol  (loss of formaldehyde)